Isomers, calculated energies in kJ/mol (gas phase, electronic energies; best shapes found; from a machine-learned potential, ±2 kJ/mol)

isomer,energy
C/C=C1/CC=NC=N1,0
C=C1N=CN=CC1C,6
C=CC1=NCN=CC1,10
C=C[C@]12C[C@H]1NC=N2,58
C/C=C1\N=CN2CC12,69
C=CC1=[NH+][CH-]N=CC1,81
C=C/N=C\N=C=CC,129